Calculated reactions and barriers (gas phase, electronic energies; reactants and products apart; closed-shell steps only; machine-learned potential)

reactant: CCC/[N:1]=[C:2](\C)[C@H]1[C@H](C)[NH:3]1
product: CCC[NH:1][C@@:2]1(C)[C@H]2[C@H](C)[N:3]21
bonds: broken N3–H4; formed N1–H4, C2–N3
barrier: 201 ± 3 kJ/mol
reaction energy: 93 ± 3 kJ/mol

reactant: CCC/N=C(\C)[C@H:1]1[NH:2][C@@H:3]1C
product: CCC/N=C(\C)[CH2:1]/[N:2]=[CH:3]/C
bonds: broken C1–C3, N2–H4; formed C1–H4
barrier: 296 ± 3 kJ/mol
reaction energy: -31 ± 3 kJ/mol

reactant: C[C@@H]1N[C@H]1/C(=N/[CH2:2][CH2:1]C)[CH3:3]
product: C[C@@H]1N[C@H]1C(N=[CH2:2])=[CH2:3].C[CH3:1]
bonds: broken C1–C2, C3–H4; formed C1–H4
barrier: 357 ± 3 kJ/mol
reaction energy: 113 ± 3 kJ/mol

reactant: CCC/N=C(\C)[C@H]1[NH:1][C@@H:2]1[CH3:3]
product: CCC/N=C(\C)C1[N:1]=[CH:2]1.[CH4:3]
bonds: broken N1–H4, C2–C3; formed C3–H4
barrier: 464 ± 3 kJ/mol
reaction energy: 134 ± 3 kJ/mol

reactant: C([CH:1]1CO1)=[CH2:2].[CH2:3]=[PH:4]
product: C(=[C:1]1/CO1)/[CH2:2][PH:4][CH3:3]
bonds: broken C1–H5; formed C2–P4, H5–C3
barrier: 109 ± 2 kJ/mol
reaction energy: -93 ± 2 kJ/mol

reactant: C1OC1[CH:1]=[CH2:2].C=[PH:3]
product: C=[P:3][C@H:1]([C@@H]1CO1)[CH3:2]
bonds: broken P3–H4; formed C1–P3, C2–H4
barrier: 132 ± 2 kJ/mol
reaction energy: -115 ± 2 kJ/mol

reactant: C([CH:1]1C[O:2]1)=[CH2:3].[CH2:4]=[PH:5]
product: C1=[CH:1]C[O:2][PH:5][CH2:4][CH2:3]1
bonds: broken C1–O2; formed O2–P5, C3–C4
barrier: 145 ± 2 kJ/mol
reaction energy: -262 ± 2 kJ/mol

reactant: O=C[C@@H:3]1[C@@H:1](c2ccc(Cl)cc2)[O:2]1
product: O=C[CH2:3][C:1](c1ccc(Cl)cc1)=[O:2]
bonds: broken C1–H4, O2–C3; formed C3–H4
barrier: 246 ± 9 kJ/mol
reaction energy: -108 ± 4 kJ/mol

reactant: CC(C)OC(C)(F)C(=[O:1])[SH:2]
product: CC(C)OC(C)(F)C([OH:1])=[S:2]
bonds: broken S2–H3; formed O1–H3
barrier: 139 ± 3 kJ/mol
reaction energy: 18 ± 3 kJ/mol

reactant: CC(C)O[C:1](C(=O)S)([CH3:2])[F:3]
product: CC(C)O[C:1](C(=O)S)=[CH2:2].[FH:3]
bonds: broken C1–F3, C2–H4; formed F3–H4
barrier: 222 ± 3 kJ/mol
reaction energy: 81 ± 3 kJ/mol

reactant: CC(F)(C(=O)S)[O:3][CH:2](C)[CH3:1]
product: CC(F)(C(=O)S)[OH:3].C[CH:2]=[CH2:1]
bonds: broken C1–H4, C2–O3; formed O3–H4
barrier: 266 ± 3 kJ/mol
reaction energy: 76 ± 3 kJ/mol

reactant: C[CH:1](C)[O:2][C:3](C)(F)C(S)=[O:4]
product: C/[C:3](F)=C(\S)[OH:4].C[C:1](C)=[O:2]
bonds: broken C1–H5, O2–C3; formed O4–H5
barrier: 290 ± 3 kJ/mol
reaction energy: 114 ± 3 kJ/mol

reactant: C[CH:1](C)[O:2][C:3](C)(C(=O)S)[F:4]
product: C[C:3](C(=O)S)=[O:2].C[CH:1](C)[F:4]
bonds: broken C1–O2, C3–F4; formed C1–F4
barrier: 301 ± 3 kJ/mol
reaction energy: 38 ± 3 kJ/mol

reactant: CC(OC(C)(F)[C:2](S)=[O:3])[CH3:1]
product: C[C@H]1O[C@](C)(F)[C@@:2](S)([OH:3])[CH2:1]1
bonds: broken C1–H4; formed C1–C2, O3–H4
barrier: 334 ± 3 kJ/mol
reaction energy: -15 ± 3 kJ/mol

reactant: CS[C@H:3]1[C@H:1](CC(C)=O)[O:2]1
product: CS[CH2:3][C:1](CC(C)=O)=[O:2]
bonds: broken C1–H4, O2–C3; formed C3–H4
barrier: 219 ± 9 kJ/mol
reaction energy: -103 ± 3 kJ/mol

reactant: CS[C@H]1[C@H:1]([CH2:3]C(C)=O)[O:2]1
product: CSC(/[CH:1]=[CH:3]\C(C)=O)[OH:2]
bonds: broken C1–O2, C3–H4; formed O2–H4
barrier: 239 ± 3 kJ/mol
reaction energy: -54 ± 3 kJ/mol

reactant: CC(=O)C[C@@H:1]1[O:2][C@H:3]1[S:4]C
product: CC(=O)C[CH:1]([CH:3]=[O:2])[S:4]C
bonds: broken C1–O2, C3–S4; formed C1–S4
barrier: 250 ± 9 kJ/mol
reaction energy: -96 ± 3 kJ/mol

reactant: O=[N+:4]([C@H:1]1[O:2][C@@H:3]1S)[O-:5]
product: O=[N:4][O:5][CH:3](S)[CH:1]=[O:2]
bonds: broken C1–N4, O2–C3; formed C3–O5
barrier: 143 ± 2 kJ/mol
reaction energy: -80 ± 2 kJ/mol

reactant: O=[N+:4]([O-])[C@H:1]1[O:2][C@@H:3]1S
product: O=[N+:4]([O-])[CH:3](S)[CH:1]=[O:2]
bonds: broken C1–N4, O2–C3; formed C3–N4
barrier: 163 ± 2 kJ/mol
reaction energy: -78 ± 2 kJ/mol

reactant: O=[N+]([O-])[C@H]1[O:1][C@@H:2]1[SH:3]
product: O=[N+]([O-])C([OH:1])[CH:2]=[S:3]
bonds: broken O1–C2, S3–H4; formed O1–H4
barrier: 177 ± 2 kJ/mol
reaction energy: -70 ± 2 kJ/mol

reactant: O=[N+]([C@H:1]1O[C@@H:2]1[SH:4])[O-:3]
product: [O-]/[N+](=[CH:1]\O[CH:2]=[S:4])[OH:3]
bonds: broken C1–C2, S4–H5; formed O3–H5
barrier: 250 ± 2 kJ/mol
reaction energy: 16 ± 2 kJ/mol

reactant: O=[N+]([O-])[C@H:1]1[O:2][C@@H:3]1S
product: O=[N+]([O-])[CH2:1][C:3](S)=[O:2]
bonds: broken C1–O2, C3–H4; formed C1–H4
barrier: 254 ± 9 kJ/mol
reaction energy: -125 ± 2 kJ/mol

reactant: C[C@@H]1CO[P:1]2[C@H:2](C)[C@@H:3]12
product: CC1CO[P:1]=[C:3]1[CH2:2]C
bonds: broken P1–C2, C3–H4; formed C2–H4
barrier: 262 ± 2 kJ/mol
reaction energy: -3 ± 2 kJ/mol

reactant: C=C(O)[C:1](C)=C=[N:2][O:3]CO
product: C=C(O)[C:1](C)(C#[N:2])[O:3]CO
bonds: broken N2–O3; formed C1–O3
barrier: 67 ± 9 kJ/mol
reaction energy: -212 ± 3 kJ/mol

reactant: CC(=C=[N:2][O:3]CO)C(O)=[CH2:1]
product: C/C(C#[N:2])=C(\O)[CH2:1][O:3]CO
bonds: broken N2–O3; formed C1–O3
barrier: 70 ± 9 kJ/mol
reaction energy: -247 ± 3 kJ/mol

reactant: CC(C(O)=[CH2:1])=[C:2]=NOCO
product: CC1=C(O)[CH2:1]/[C:2]1=N/OCO
bonds: formed C1–C2
barrier: 135 ± 3 kJ/mol
reaction energy: -54 ± 3 kJ/mol

reactant: C=C(O)C(C)=[C:1]=N[O:2][CH2:3][OH:4]
product: C=C(O)/C(C)=[CH:1]/N=[O:2].[CH2:3]=[O:4]
bonds: broken O2–C3, O4–H5; formed C1–H5
barrier: 195 ± 3 kJ/mol
reaction energy: 77 ± 3 kJ/mol

reactant: C=C(O)C(C)=C=N[O:1][CH2:2][OH:3]
product: C=C(O)C(C)=C=N[OH:1].[CH2:2]=[O:3]
bonds: broken O1–C2, O3–H4; formed O1–H4
barrier: 219 ± 3 kJ/mol
reaction energy: 76 ± 3 kJ/mol